Calculated reactions and barriers (gas phase, no zero-point energy; relative to separate molecules; products apart, ions in contact; closed-shell steps only; from a machine-learned potential)

COC/[N:1]=C(\C(N)=O)[NH2:2] → COC[NH:1]C(C(N)=O)=[NH:2] ([1,3] hydrogen shift): broken N2–H3; formed N1–H3; barrier 45.8 ± 0.6 kcal/mol   energy change -0.8 ± 0.6 kcal/mol

COC/N=C(/N)C([NH2:1])=[O:2] → COC/N=C(/N)C(=[NH:1])[OH:2] ([1,3] hydrogen shift): broken N1–H3; formed O2–H3; barrier 52.7 ± 0.6 kcal/mol   energy change 15.8 ± 0.6 kcal/mol

NC(=O)/[C:4](N)=N\[CH2:3][O:2][CH3:1] → NC(=O)[CH:4](N)N=[CH2:3].[CH2:1]=[O:2] (loss of formaldehyde): broken C1–H5, O2–C3; formed C4–H5; barrier 56.5 ± 0.7 kcal/mol   energy change 23.0 ± 0.7 kcal/mol

COC/[N:1]=C(/[NH2:2])[C:3](N)=[O:4] → COC[N:1]1C(=[NH:2])[C:3]1(N)[OH:4] (rearrangement): broken N2–H5; formed N1–C3, O4–H5; barrier 61.1 ± 0.6 kcal/mol   energy change 54.8 ± 0.7 kcal/mol


CS(=O)C[C:1](Cl)=[O:2].[ClH:3] → CS(=O)C[C:1](Cl)([OH:2])[Cl:3] (addition): broken Cl3–H4; formed C1–Cl3, O2–H4; barrier 33.3 ± 0.6 kcal/mol   energy change -3.6 ± 0.6 kcal/mol


O=[C:4]=C1CCN[CH:2]([CH3:1])[CH2:3]1 → O=[CH:4]C(CCN[CH:2]=[CH2:1])=[CH2:3] (rearrangement): broken C1–H5, C2–C3; formed C4–H5; barrier 70.3 ± 2.1 kcal/mol   energy change 15.5 ± 0.6 kcal/mol

CC1CC(=[C:1]=O)[CH2:2][CH2:3][NH:4]1 → CC(CC([CH:1]=O)=[CH2:2])[N:4]=[CH2:3] (rearrangement): broken C2–C3, N4–H5; formed C1–H5; barrier 70.6 ± 0.7 kcal/mol   energy change 12.1 ± 0.6 kcal/mol

CC1CC(=C=O)[CH2:1]C[NH:2]1 → CC1CC([C-]=O)=[CH:1]C[NH2+:2]1 (hydrogen shift): broken C1–H3; formed N2–H3; barrier 71.0 ± 0.6 kcal/mol   energy change 64.9 ± 0.6 kcal/mol

O=C=C1CC[NH:3][CH:2]([CH3:1])C1 → O=C=C(CC[NH2:3])C[CH:2]=[CH2:1] (rearrangement): broken C1–H4, C2–N3; formed N3–H4; barrier 74.0 ± 0.7 kcal/mol   energy change 19.5 ± 0.6 kcal/mol

C[CH:1]1[CH2:2]C(=C=O)CC[NH:3]1 → C/[CH:1]=[CH:2]/C(=C=O)CC[NH2:3] (rearrangement): broken C1–N3, C2–H4; formed N3–H4; barrier 76.0 ± 0.6 kcal/mol   energy change 12.8 ± 0.6 kcal/mol

C[CH:1]1[CH2:2]C(=C=O)CC[NH:3]1 → C/[CH:1]=[N:3]/CCC(=C=O)[CH3:2] (rearrangement): broken C1–C2, N3–H4; formed C2–H4; barrier 106.0 ± 0.7 kcal/mol   energy change 13.9 ± 0.6 kcal/mol


C[S:1][C@@H:2](N)[C@H:3](C)[F:4] → C[S:1][C@H:3](C)[C@@H:2](N)[F:4] (rearrangement): broken S1–C2, C3–F4; formed S1–C3, C2–F4; barrier 52.1 ± 0.5 kcal/mol   energy change -6.0 ± 0.5 kcal/mol

C[S:1][C@@H:2](N)[C@H:3](C)F → C/[C:3](F)=[CH:2]\N.C[SH:1] (loss of methanethiol): broken S1–C2, C3–H4; formed S1–H4; barrier 60.1 ± 0.5 kcal/mol   energy change 22.9 ± 0.5 kcal/mol

CS[C@@H:1](N)[C@H:2](C)[F:3] → CS/[C:1](N)=[CH:2]/C.[FH:3] (loss of hydrogen fluoride): broken C1–H4, C2–F3; formed F3–H4; barrier 62.8 ± 0.5 kcal/mol   energy change 9.5 ± 0.5 kcal/mol

CS[C@@H](N)[C@H:1]([CH3:2])[F:3] → CSC(N)[CH:1]=[CH2:2].[FH:3] (loss of hydrogen fluoride): broken C1–F3, C2–H4; formed F3–H4; barrier 65.7 ± 0.5 kcal/mol   energy change 15.6 ± 0.5 kcal/mol

C[C@H](F)[C@@H]([S:2][CH3:1])[NH2:3] → C[C@H](F)[C@@H]([S-:2])[NH2+:3][CH3:1] ([1,3] shift of a group): broken C1–S2; formed C1–N3; barrier 70.1 ± 0.5 kcal/mol   energy change 19.2 ± 0.5 kcal/mol


FC[C:1](Cl)=[O:2].c1ccc([NH2:3])cc1 → FC[C:1](Cl)([OH:2])[NH:3]c1ccccc1 (addition): broken N3–H4; formed C1–N3, O2–H4; barrier 33.9 ± 0.8 kcal/mol   energy change -8.0 ± 0.8 kcal/mol

FC[C:1](Cl)=[O:2].Nc1c[cH:3]cc[cH:4]1 → NC1=C[C@@H:3]2C=C[C@H:4]1[C@:1](Cl)(CF)[O:2]2 ([4+2] cycloaddition): formed C1–C4, O2–C3; barrier 41.6 ± 0.9 kcal/mol   energy change 23.9 ± 0.9 kcal/mol

F[CH2:1]C(Cl)=[O:2].Nc1ccc[cH:3][cH:4]1 → NC1=CC=C[CH2:3][CH:4]1[O:2]/C(Cl)=[CH:1]/F (addition): broken C1–H5; formed O2–C4, H5–C3; barrier 59.8 ± 0.9 kcal/mol   energy change 36.4 ± 0.8 kcal/mol

FC[C:1](Cl)=[O:2].c1cc[cH:4]c([NH2:3])c1 → FC[C@@H:1](Cl)[O:2][C@H:4]1C=CC=CC1=[NH:3] (addition): broken N3–H5; formed C1–H5, O2–C4; barrier 60.3 ± 0.9 kcal/mol   energy change 28.2 ± 0.9 kcal/mol

FC[C:1](Cl)=[O:2].c1cc[cH:4]c([NH2:3])c1 → FC[C@@H:1](Cl)[O:2][C@@H:4]1C=CC=CC1=[NH:3] (addition): broken N3–H5; formed C1–H5, O2–C4; barrier 60.3 ± 0.8 kcal/mol   energy change 29.2 ± 0.8 kcal/mol

Nc1c[cH:2]cc[cH:3]1.O=C(Cl)[CH2:1]F → NC1=C[C@@H:2]([C@@H:1](F)C(=O)Cl)C=C[CH2:3]1 (addition): broken C1–H4; formed C1–C2, H4–C3; barrier 63.3 ± 0.9 kcal/mol   energy change 7.5 ± 0.8 kcal/mol


ClC[C:1](Cl)=[O:2].[O-][N+]([OH:3])=[O:4] → [O-][N+](=[O:3])[O:4][C:1](Cl)(CCl)[OH:2] (addition): broken O3–H5; formed C1–O4, O2–H5; barrier 18.0 ± 0.6 kcal/mol   energy change -1.1 ± 0.6 kcal/mol

O=[C:1](CCl)[Cl:2].O=[N+]([OH:3])[O-:4] → O=[N+]([O-:3])[O:4][C:1](=O)CCl.[ClH:2] (exchange): broken C1–Cl2, O3–H5; formed C1–O4, Cl2–H5; barrier 26.9 ± 0.6 kcal/mol   energy change 0.9 ± 0.6 kcal/mol

O=C(Cl)[CH2:1]Cl.O[N+](=[O:2])[O-:3] → O=C(Cl)[CH:1](Cl)[O:2]N(O)[OH:3] (addition): broken C1–H4; formed C1–O2, H4–O3; barrier 60.2 ± 2.1 kcal/mol   energy change 6.5 ± 0.6 kcal/mol

ClC[C:1](Cl)=[O:2].O[N+](=[O:3])[O-:4] → ON1[O:3][C:1](Cl)(CCl)[O:2][O:4]1 ([3+2] cycloaddition): formed C1–O3, O2–O4; barrier 63.9 ± 0.6 kcal/mol   energy change 59.4 ± 0.7 kcal/mol

O=C(Cl)[CH2:1][Cl:2].O=[N+](O)[O-:3] → O=C(Cl)[CH2:1][O:3][N+](=O)O.[Cl-:2] (substitution at carbon): broken C1–Cl2; formed C1–O3; barrier 77.7 ± 0.8 kcal/mol   energy change 45.2 ± 0.6 kcal/mol